Computed reactions, easiest found (gas phase, no zero-point energy; products apart; ±2 kJ/mol)

reaction, barrier, reaction energy (kJ/mol)
CC/C(=C\N)C(O)S -> CC/C(C=O)=C\N.S | 125 | 9
CC/C(=C\N)C(O)S -> CC/C(C=S)=C\N.O | 165 | 4
CC/C(=C\N)C(O)S -> CC[C@H]1[C@@H](N)S[C@@H]1O | 184 | -9
CCSC(C)/C(O)=C/CO -> C=CC(=O)C(C)SCC.O | 124 | 9
CCSC(C)/C(O)=C/CO -> CCSCC.O=C=CCO | 369 | 85
FC#CC=C=S -> FC#CC#CS | 223 | 42
FC#CC=C=S -> FC1=C=C=CS1 | 364 | 98